Calculated reactions, lowest barriers found (gas phase, no zero-point energy; relative to separate molecules; products apart, ions in contact; closed-shell steps only)

Reactant: B/N=C/ON=C(C)C
Product: B/N=C/ONC(=C)C
Barrier: 66.2 ± 0.6 kcal/mol
Reaction energy: 8.6 ± 0.6 kcal/mol

* * *

Reactant: S=C(Cl)C1=C=NC2CN12
Product: S=C(Cl)C1=NCC=N[C]1
Barrier: 9.3 ± 2.1 kcal/mol
Reaction energy: -22.0 ± 2.1 kcal/mol

Reactant: S=C(Cl)C1=C=NC2CN12
Product: N#C/C(=C(/[S-])Cl)[N+]1=CC1
Barrier: 23.1 ± 2.1 kcal/mol
Reaction energy: -27.9 ± 2.1 kcal/mol

* * *

Reactant: COCO/C=C\C=[S+]\C
Product: C=O.CO/C=C\C=[S+]\C
Barrier: 68.7 ± 0.6 kcal/mol
Reaction energy: 7.5 ± 0.6 kcal/mol

* * *

Reactant: CCC(=C=C=CO)CC(C)F
Product: C=C.CC(F)CC#C/C=C\O
Barrier: 52.7 ± 0.8 kcal/mol
Reaction energy: 12.7 ± 0.8 kcal/mol

Reactant: CCC(=C=C=CO)CC(C)F
Product: C/C=C/C(=C=C=CO)CC.F
Barrier: 61.3 ± 0.8 kcal/mol
Reaction energy: 10.3 ± 0.8 kcal/mol

* * *

Reactant: C#CC(=O)C=C.OC1OC=C1Br
Product: C=CC1=C=C[C@]2(Br)[C@H](O1)O[C@H]2O
Barrier: 22.7 ± 0.8 kcal/mol
Reaction energy: -24.1 ± 0.9 kcal/mol

Reactant: C#CC(=O)C=C.OC1OC=C1Br
Product: C#CC(=O)[C@H](C)[C@@H]1OC(O)=C1Br
Barrier: 34.5 ± 0.9 kcal/mol
Reaction energy: -28.4 ± 0.8 kcal/mol

* * *

Reactant: C=C1C[C@](C)(CO)[C@@H](O)S1
Product: CC(=S)CC(C)(C=O)CO
Barrier: 43.7 ± 0.7 kcal/mol
Reaction energy: 7.5 ± 0.7 kcal/mol

Reactant: C=C1C[C@](C)(CO)[C@@H](O)S1
Product: C=C(S)CC(C)(C=O)CO
Barrier: 48.3 ± 0.7 kcal/mol
Reaction energy: 10.5 ± 0.7 kcal/mol